Loss of hydrogen cyanide: 10 computed examples (electronic energies, gas phase; products apart; closed-shell steps only; machine-learned potential, ±0.6 kcal/mol)

reaction energy in kcal/mol
CC(C=N)CCCCl>>C#N.CCCCCCl  10.2
C=CC(Br)(N=C)C(C)=O>>C#N.C/C=C(\Br)C(C)=O  -0.3
C=CC(O)(CC)N=C>>C#N.C/C=C(\O)CC  0.0
CC(Cl)SC#N>>C#N.CC(=S)Cl  17.5
C=NN(CC)C(C)F>>C#N.CCNC(C)F  -11.6
C/C(O)=N\C(=O)C=N>>C#N.CC(O)N=C=O  10.0
C=NN(C)[SiH2]C>>C#N.CN[SiH2]C  -10.7
C#CC(=C=C)ON=C>>C#CC(=O)C=C.C#N  -53.4
C=NO/C=C(\O)C(C)O>>C#N.C[C@H](O)[C@H](O)C=O  -33.3
C=NN(C)/C(C)=C/N>>C#N.C/N=C(\C)CN  -15.0